Easiest reactions found, calculated (electronic energies, gas phase; reactants and products apart; closed-shell steps only)

{"reactant": "CC(C)=C(C)NC#N", "reactions_kcal_mol": [{"product": "C#N.C=C(C)C(C)=N", "reaction_energy": 15.0, "barrier": 56.1, "error": 0.6, "type": "loss of hydrogen cyanide"}, {"product": "[C-]#[N+]C(C)(C)C(C)=N", "reaction_energy": 8.8, "barrier": 63.3, "error": 0.6, "type": "[2,3] sigmatropic shift"}]}

{"reactant": "CN.O=C(O)CC1CO1", "reactions_kcal_mol": [{"product": "CNC(=O)CC1CO1.O", "reaction_energy": -7.9, "barrier": 37.8, "error": 0.6}, {"product": "CNC(CO)CC(=O)O", "reaction_energy": -31.7, "barrier": 48.3, "error": 0.6}]}

{"reactant": "N=CC(N)(N)CC(=N)O", "reactions_kcal_mol": [{"product": "N=CC(N)(N)CC(N)=O", "reaction_energy": -12.4, "barrier": 36.9, "error": 0.6, "type": "[1,3] hydrogen shift"}, {"product": "C=C(N)O.N=CC(=N)N", "reaction_energy": 19.7, "barrier": 48.0, "error": 0.6}, {"product": "N=C1CC(N)(N)C(N)O1", "reaction_energy": -8.3, "barrier": 49.2, "error": 0.7}, {"product": "NC1N=C(O)CC1(N)N", "reaction_energy": -12.2, "barrier": 58.4, "error": 0.6}, {"product": "N.N=CC(=N)CC(=N)O", "reaction_energy": 11.8, "barrier": 58.9, "error": 0.6, "type": "loss of ammonia"}, {"product": "N=C1CC(N)(N)C=N1.O", "reaction_energy": 7.5, "barrier": 76.6, "error": 0.6, "type": "loss of water"}, {"product": "CC(N)(N)C=N.N=C=O", "reaction_energy": 4.6, "barrier": 85.5, "error": 0.6, "type": "loss of isocyanic acid"}]}

{"reactant": "CNC/C=C\\Cl", "reactions_kcal_mol": [{"product": "C=CCCl.C=N", "reaction_energy": 15.9, "barrier": 55.5, "error": 0.4}, {"product": "CN1CC1CCl", "reaction_energy": 6.9, "barrier": 72.7, "error": 0.4}, {"product": "[CH2-][NH2+]C/C=C\\Cl", "reaction_energy": 61.9, "barrier": 82.6, "error": 0.4, "type": "[1,2] hydrogen shift"}]}

{"reactant": "CCC#CCCC(C)C", "reactions_kcal_mol": [{"product": "C=C(C)C.C=C=CCC", "reaction_energy": 24.2, "barrier": 60.1, "error": 0.4}, {"product": "CC(C)CCC=C1CC1", "reaction_energy": 8.7, "barrier": 112.6, "error": 0.4}]}

{"reactant": "C=P.SC1CO1", "reactions_kcal_mol": [{"product": "CPSC1CO1", "reaction_energy": -40.8, "barrier": 28.6, "error": 0.4, "type": "addition"}, {"product": "SC1COPC1", "reaction_energy": -66.4, "barrier": 29.3, "error": 2.0}, {"product": "PCSC1CO1", "reaction_energy": -24.2, "barrier": 43.7, "error": 0.4, "type": "addition"}]}